Computed reactant, transition state and product (gas phase, no zero-point energy; from a machine-learned potential, ±3 kJ/mol)

C=C(C)C(Cl)(NC)SC=C=O → C=C(C)/C(=N\C)SC=C=O.Cl (loss of hydrogen chloride)

Start (Å)
C 2.205 0.051 0.523
C 0.889 -0.132 0.401
C 0.048 -0.565 1.572
C 0.144 0.145 -0.891
Cl 1.294 0.019 -2.350
N -0.988 -0.682 -1.052
C -0.720 -2.103 -1.247
S -0.341 1.908 -1.093
C -1.296 2.254 0.330
C -0.667 2.900 1.296
O -0.097 3.469 2.126
H 2.821 0.354 -0.308
H 2.683 -0.104 1.479
H 0.659 -0.579 2.473
H -0.794 0.105 1.724
H -0.368 -1.560 1.422
H -1.566 -0.317 -1.797
H -0.227 -2.305 -2.199
H -0.074 -2.468 -0.451
H -1.662 -2.645 -1.202
H -2.344 2.021 0.430

Saddle point (Å), 68 kJ/mol above the start
C 1.862 -0.072 0.531
C 0.534 -0.176 0.624
C -0.214 -0.616 1.848
C -0.249 0.149 -0.591
Cl 1.236 0.372 -3.049
N -0.764 -0.784 -1.324
C -0.337 -2.174 -1.314
S -0.510 1.813 -1.087
C -1.226 2.393 0.425
C -0.457 3.093 1.239
O 0.227 3.699 1.945
H 2.325 0.241 -0.397
H 2.485 -0.329 1.376
H 0.487 -0.933 2.617
H -0.818 0.202 2.242
H -0.893 -1.443 1.631
H -1.126 -0.449 -2.213
H 0.504 -2.244 -2.007
H -0.026 -2.461 -0.317
H -1.162 -2.795 -1.649
H -2.274 2.281 0.658

Product (Å), 7 kJ/mol from the start
C 1.510 0.012 1.295
C 0.264 -0.204 0.872
C -0.828 -0.770 1.728
C -0.114 0.115 -0.532
Cl -0.862 -0.169 -4.447
N -0.128 -0.691 -1.514
C 0.282 -2.076 -1.350
S -0.586 1.785 -0.940
C -0.827 2.554 0.612
C 0.226 3.141 1.154
O 1.164 3.638 1.608
H 2.261 0.433 0.641
H 1.801 -0.230 2.309
H -0.460 -0.980 2.730
H -1.661 -0.070 1.799
H -1.219 -1.692 1.295
H -0.573 -0.329 -3.164
H 1.015 -2.309 -2.119
H 0.708 -2.287 -0.369
H -0.584 -2.715 -1.521
H -1.786 2.610 1.101

Changing bonds at start, saddle and product (Å; atoms numbered as listed): C4–Cl5 1.86, 2.88, 4.00; N6–H17 1.01, 1.02, 1.75; Cl5–H17 2.93, 2.64, 1.32


FCN=C=S → C=NC(F)=S ([1,3] shift of a group)

Start (Å)
C 0.591 0.021 -0.807
N 0.160 -0.559 0.416
C -0.664 -0.332 1.261
S -1.693 -0.152 2.426
F -0.436 0.697 -1.417
H 0.926 -0.765 -1.476
H 1.390 0.731 -0.607

Saddle point (Å), 257 kJ/mol above the start
C 0.806 -0.198 -0.702
N 0.331 -0.856 0.336
C -0.619 -0.184 0.896
S -1.601 0.071 2.082
F -0.898 0.769 -0.603
H 1.042 -0.762 -1.600
H 1.212 0.801 -0.613

Product (Å), 59 kJ/mol from the start
C 1.109 -0.338 -0.447
N -0.124 -0.646 -0.466
C -1.014 0.114 0.270
S -0.971 0.455 1.841
F -2.016 0.494 -0.514
H 1.806 -0.969 -0.983
H 1.483 0.531 0.094

Bond lengths, start to saddle to product (Å; atoms in order): C1–F5 1.37, 1.96, 3.23; C3–F5 2.88, 1.80, 1.33


C#C[C@]1(CC)C[C@@]1(F)Cl → C#C/C(CC)=C(\F)CCl

Start (Å)
C 1.409 -0.330 -2.313
C 0.652 -0.315 -1.374
C -0.225 -0.316 -0.230
C 0.463 -0.297 1.120
C 1.317 0.946 1.320
C -1.543 -1.097 -0.374
C -1.546 0.380 -0.411
F -1.788 0.970 -1.599
Cl -2.252 1.306 0.887
H 2.066 -0.342 -3.146
H -0.297 -0.360 1.899
H 1.076 -1.196 1.191
H 0.701 1.844 1.290
H 2.071 1.025 0.538
H 1.824 0.912 2.282
H -1.916 -1.584 0.513
H -1.717 -1.594 -1.316

Saddle point (Å), 196 kJ/mol above the start
C 1.785 0.308 -2.323
C 0.968 0.077 -1.455
C 0.063 -0.204 -0.429
C 0.571 -0.414 0.962
C 1.285 0.840 1.475
C -2.157 -1.158 -0.145
C -1.333 -0.209 -0.737
F -1.643 0.139 -1.980
Cl -2.144 1.548 0.437
H 2.487 0.518 -3.092
H -0.259 -0.645 1.625
H 1.264 -1.257 0.964
H 0.591 1.677 1.499
H 2.127 1.096 0.835
H 1.660 0.661 2.481
H -1.923 -1.550 0.828
H -3.046 -1.479 -0.668

Product (Å), -47 kJ/mol from the start
C 1.932 0.140 -2.398
C 1.079 -0.038 -1.563
C 0.129 -0.273 -0.524
C 0.681 -0.534 0.853
C 1.314 0.720 1.448
C -2.325 -0.413 0.113
C -1.181 -0.201 -0.800
F -1.578 0.106 -2.044
Cl -2.989 1.152 0.690
H 2.664 0.303 -3.150
H -0.102 -0.901 1.513
H 1.431 -1.322 0.775
H 0.568 1.504 1.573
H 2.099 1.099 0.795
H 1.754 0.505 2.421
H -2.048 -0.982 0.990
H -3.131 -0.913 -0.417

Bond lengths, start to saddle to product (Å; atoms in order): C3–C6 1.54, 2.43, 2.54; C7–Cl9 1.74, 2.26, 2.71; C6–Cl9 2.81, 2.77, 1.79